Lowest calculated barriers found (gas phase, electronic energies; products apart; closed-shell steps only; from a machine-learned potential, ±2 kJ/mol)

{
 "reactant": "CC(=S)C1=CC(=O)S1",
 "reactions_kj_mol": [
  {
   "product": "CC(=S)C(=S)C=C=O",
   "barrier": 28,
   "reaction_energy": 1,
   "type": "ring opening"
  },
  {
   "product": "C#CC(C)=S.O=C=S",
   "barrier": 240,
   "reaction_energy": 40,
   "type": "retro-[2+2] cycloaddition"
  },
  {
   "product": "CC(=S)C1=C=C(O)S1",
   "barrier": 378,
   "reaction_energy": 273,
   "type": "[1,3] hydrogen shift"
  }
 ]
}

{
 "reactant": "COCC=C=C(C)O",
 "reactions_kj_mol": [
  {
   "product": "C=C/C=C(/C)O.C=O",
   "barrier": 174,
   "reaction_energy": -39,
   "type": "loss of formaldehyde"
  },
  {
   "product": "COC/C=C\\C(C)=O",
   "barrier": 192,
   "reaction_energy": -107,
   "type": "[1,3] hydrogen shift"
  },
  {
   "product": "C=C/C(OC)=C(\\C)O",
   "barrier": 264,
   "reaction_energy": -89,
   "type": "[1,3] shift of a group"
  },
  {
   "product": "C.COCC=C=C=O",
   "barrier": 394,
   "reaction_energy": 66,
   "type": "loss of methane"
  }
 ]
}

{
 "reactant": "CC(C)CC(=O)COc1ccccc1",
 "reactions_kj_mol": [
  {
   "product": "CC(C)/C=C(\\O)COc1ccccc1",
   "barrier": 312,
   "reaction_energy": 37,
   "type": "[1,3] hydrogen shift"
  }
 ]
}